Computed activation energies (gas phase, no zero-point energy; relative to separate molecules; closed-shell steps only; from a machine-learned potential)

reactant: CCN/C(C)=C/Cl
product: C=C.CC(=N)CCl
barrier: 55.6 ± 0.5 kcal/mol

reactant: CCN/C(C)=C/Cl
product: CC/N=C(\C)CCl
barrier: 56.2 ± 0.5 kcal/mol

reactant: CCN/C(C)=C/Cl
product: C=C([CH-]Cl)[NH2+]CC
barrier: 75.5 ± 0.5 kcal/mol

reactant: CCN/C(C)=C/Cl
product: C/C(N)=C\Cl.C=C
barrier: 78.7 ± 0.5 kcal/mol


reactant: O=C(O)Cc1ccc[nH]1.[CH2-][S+](C)C
product: C[S+](C)C.[O-]/C(O)=C\c1ccc[nH]1
barrier: 10.0 ± 0.9 kcal/mol


reactant: CC/C(=C\Cl)CF
product: C=C(CC)C(F)Cl
barrier: 65.0 ± 0.5 kcal/mol

reactant: CC/C(=C\Cl)CF
product: C[C@H]1[C@@H](Cl)[C@H]1CF
barrier: 75.3 ± 2.1 kcal/mol

reactant: CC/C(=C\Cl)CF
product: CC[C@H]1[C@@H](F)[C@@H]1Cl
barrier: 82.8 ± 0.5 kcal/mol

reactant: CC/C(=C\Cl)CF
product: CC/C(Cl)=C\CF
barrier: 96.2 ± 0.5 kcal/mol

reactant: CC/C(=C\Cl)CF
product: CCC/C(F)=C\Cl
barrier: 108.9 ± 0.5 kcal/mol

reactant: CC/C(=C\Cl)CF
product: C=C=CCl.CCF
barrier: 113.7 ± 0.5 kcal/mol


reactant: CN1COC(=O)C(=N)S1
product: C=NCOC(=O)C(N)=S
barrier: 49.2 ± 0.6 kcal/mol

reactant: CN1COC(=O)C(=N)S1
product: CN(C=O)SC(N)=C=O
barrier: 52.7 ± 0.6 kcal/mol

reactant: CN1COC(=O)C(=N)S1
product: CN1COC2(O)N=C2S1
barrier: 60.7 ± 0.6 kcal/mol

reactant: CN1COC(=O)C(=N)S1
product: C/N=C\OC(=O)C(N)=S
barrier: 68.8 ± 0.6 kcal/mol

reactant: CN1COC(=O)C(=N)S1
product: CN(C=O)SC(=N)C=O
barrier: 76.1 ± 0.6 kcal/mol